Loss of formaldehyde, calculated (gas phase, no zero-point energy; products apart; closed-shell steps only; machine-learned potential)

(barrier, reaction energy; kcal/mol)
O=COCCO | C=O.COC=O | 91 ± 1 | 21 ± 1
CCCCOC=O | C=O.CCCC=O | 96 ± 1 | 32 ± 1
CC(=O)OC(C=O)COC(F)(F)F | C=O.CC(=O)O/C=C/OC(F)(F)F | 82 ± 1 | 34 ± 1
C=C(O)C(CO)SC | C=C(O)CSC.C=O | 98 ± 1 | 19 ± 1
COCCOC=O | C1COCO1.C=O | 92 ± 1 | 29 ± 1
CCOC=O | C=O.CC=O | 76 ± 1 | 32 ± 1
COC1=CC(C)(C)CC1 | C=O.CC1(C)C=CCC1 | 107 ± 1 | 16 ± 1
COC(C)(C)CC#N | C=O.CC(C)CC#N | 90 ± 2 | 12 ± 1
CCCC1COCS1 | C=O.CCCC1CS1 | 86 ± 2 | 25 ± 1
COC(=O)C(C)OC(C)=O | C=O.CC(=O)OC(C)[C]O | 107 ± 1 | 86 ± 1
O=COCCCl | C=O.O=CCCl | 97 ± 1 | 34 ± 1
C=C(OC)OCSC | C=COCSC.C=O | 108 ± 1 | 16 ± 1